Computed reactions and their energies (electronic energies, gas phase; products apart; ±2 kJ/mol)

# CN1C[C@](C)(CO)N=N[C@@H]1F

| product | reaction energy (kJ/mol) | kind |
|---|---|---|
| C/N=C/F.C=C(C)CO.N#N | -95 |  |
| C=O.CC1=NNC(F)N(C)C1 | 29 | loss of formaldehyde |
| CN(CF)CC1(C)CON=N1 | 52 |  |
| C=O.C[C@@H]1CN(C)[C@@H](F)N=N1 | 95 | loss of formaldehyde |

# CC=C=N/C(C)=N\N

| product | reaction energy (kJ/mol) | kind |
|---|---|---|
| C/C=C1/[N-]C(C)=N[NH2+]1 | -14 | ring closure (ring of 5) |
| C/C=C\N=C(\C)N=N | -1 | [1,5] hydrogen shift |
| C/C=C/N=C(/C)N=N | -2 | [1,5] hydrogen shift |
| C=C=NN.CCC#N | 54 |  |
| C=C(N=C=CC)NN | 57 | [1,3] hydrogen shift |